Calculated reaction energies (electronic energies, gas phase; products apart; ±0.5 kcal/mol)

CC[C:1](CO)([OH:2])[SH:3]>>CC[C:1](CO)=[S:3].[OH2:2]
broken C1–O2, S3–H4; formed O2–H4
reaction energy 9.2 kcal/mol

CC[C:1](CO)([OH:2])[SH:3]>>CC[C:1](CO)=[O:2].[SH2:3]
broken C1–S3, O2–H4; formed S3–H4
reaction energy 6.2 kcal/mol

C[CH2:1][C:2](O)(CO)[SH:3]>>C[CH3:1].OC[C:2](O)=[S:3]
broken C1–C2, S3–H4; formed C1–H4
reaction energy 9.9 kcal/mol

CC[C:1](S)([OH:2])[CH2:3]O>>CC/[C:1](S)=[CH:3]\O.[OH2:2]
broken C1–O2, C3–H4; formed O2–H4
reaction energy 11.5 kcal/mol

CC[C:1](O)([SH:2])[CH2:3]O>>CC[C:1](O)=[S:2].O[CH3:3]
broken C1–C3, S2–H4; formed C3–H4
reaction energy 10.1 kcal/mol

C[CH2:1][C:2](O)(S)[CH2:3][OH:4]>>C[CH2:1][CH2:3][C:2](O)(S)[OH:4]
broken C1–C2, C3–O4; formed C1–C3, C2–O4
reaction energy -6.3 kcal/mol